Calculated barriers (gas phase, electronic energies; relative to separate molecules; closed-shell steps only; from a machine-learned potential, ±9 kJ/mol)

reactant: C1ON[CH2:1]O1.S=C1C/C1=[CH:2]/Br
product: C1O[NH+]=[CH:1]O1.[S-]C1=C([CH2:2]Br)C1
bonds: broken C1-H3; formed H3-C2
barrier: 198 kJ/mol